Computed reactions and their energies (gas phase, electronic energies; products apart; ±3 kJ/mol)

Reactions of C[BH2-]N(C#[NH+])CBr
  CBN(C=N)CBr   ΔE = -201 kJ/mol
  BN(CBr)C(C)=N   ΔE = -157 kJ/mol
  Br.C=[N+]([BH2-]C)C#N   ΔE = 59 kJ/mol


Reactions of CPOC1=C(C)[C@H](Cl)O[C@@H]1C
  C=P.C[C@H]1O[C@@H](Cl)[C@H](C)C1=O   ΔE = 112 kJ/mol
  C=P.CC1=C(O)[C@@H](C)O[C@H]1Cl   ΔE = 139 kJ/mol
  CC1=C[C@@H](C)O[C@H]1Cl.CP=O   ΔE = 31 kJ/mol